[4+2] cycloaddition, calculated (electronic energies, gas phase; relative to separate molecules; machine-learned potential)

(reaction energy, barrier; kcal/mol)
C=NC(=S)N=S.FC1=NC1Cl | F[C@@]12CN=C(N=S)SN1[C@H]2Cl | -41.8 ± 2.1 | 14.9 ± 2.1
C=C1COC=N1.O=CC1=CCC1 | O=C[C@@]12CC[C@@H]1[C@H]1N=C(CO1)C2 | 9.7 ± 0.8 | 35.0 ± 0.9
C=C1COC=N1.O=CC1=CCC1 | C1=N[C@@]2(CO1)COC=C1CC[C@H]12 | -22.9 ± 0.8 | 31.8 ± 0.9
BC(F)C(=C)F.C/N=C(\F)C#N | B[C@@H](F)[C@]1(F)CN(C)C(F)=C=N1 | 19.8 ± 0.9 | 51.7 ± 0.8
BC(F)C(=C)F.C/N=C(\F)C#N | B[C@@H](F)[C@@]1(F)CN(C)C(F)=C=N1 | 22.6 ± 0.9 | 53.0 ± 0.8
BrCC1=CC1.C#CC(=S)C=S | S=CC1=C=C[C@@H]2C[C@]2(CBr)S1 | -54.3 ± 0.8 | 7.2 ± 0.8
CC(=S)C#CCl.CC(=S)C1CP1 | CC1=C=C(Cl)[C@@](C)([C@H]2CP2)SS1 | -26.5 ± 0.8 | 11.7 ± 0.8
CC1C=CNO1.O/N=c1\ccnns1 | C[C@@H]1ON[C@@H]2[C@H]1[C@H]1C=NN2S/C1=N/O | -30.4 ± 1.0 | 17.3 ± 1.0
C/C=C/C#CCl.O=C1PCC1=S | C[C@@H]1C=C=C(Cl)[C@@]2(CPC2=O)S1 | -27.5 ± 0.8 | 7.9 ± 0.9
C/C=C/C#CCl.O=C1PCC1=S | C[C@@H]1C=C=C(Cl)[C@@]2(O1)PCC2=S | -8.8 ± 0.9 | 23.2 ± 0.8
N/C(O)=C\N=O.S=C1CC2=C1C2 | N[C@@]1(O)C=NO[C@]2(CC3=C2C3)S1 | -25.0 ± 0.9 | 2.1 ± 0.9
C/C=C/C#CCl.O=C1PCC1=S | C[C@@H]1C=C=C(Cl)O[C@@]12PCC2=S | -6.5 ± 0.8 | 29.9 ± 0.8